Isomers by computed energy, kcal/mol (electronic energies, gas phase; best shapes found; from a machine-learned potential, ±0.7 kcal/mol)

isomer,energy
C=C(C)C(O)(CC)CCN,0.0
C=CCC(O)(CC)CCN,2.5
CCC(O)(CCN)C1CC1,7.0